Ring opening, calculated barrier and reaction energy (gas phase, electronic energies; closed-shell steps only)

(barrier, reaction energy; kJ/mol)
CC[C@H]1N[C@@]1(F)C(C)=O | CC/C=[NH+]\C(F)=C(\C)[O-] | 202 ± 3 | 56 ± 3
C=C1N=C([S-])C(CC)=[O+]1 | C=C=NC(=S)C(=O)CC | 43 ± 9 | 20 ± 9
CC1=C([C@H](C)C#N)[C@@H](C)C1 | C=C(C)/C(=C\C)C(C)C#N | 171 ± 3 | -16 ± 3
CCN1CC(N)C1=O | C=[N+](CC)/C([O-])=C\N | 236 ± 9 | 177 ± 9
CCC1=CNSC=C1C | CC/C(C=N)=C(\C)C=S | 104 ± 3 | -3 ± 3
OC1=C(S)CCN=C1 | C=N/C=C(/O)C(=C)S | 191 ± 2 | 103 ± 2
CC1(C2=COC2)CN1 | C=C(C=O)C1(C)CN1 | 122 ± 2 | -120 ± 2
OC1(O)OC2=C(CC2)S1 | C=C1OC(O)(O)SC1=C | 134 ± 3 | -91 ± 3
BrC1=C=CC2=C(C2)O1 | O=C1C/C1=C/C#CBr | 13 ± 3 | -158 ± 3
CCCC1=NSC1C | C/C=C(\CCC)N=S | 137 ± 9 | 67 ± 9